[1,3] hydrogen shift, calculated (electronic energies, gas phase; closed-shell steps only; machine-learned potential, ±3 kJ/mol)

barrier in kJ/mol
NC1[SiH2]CSCN1N | NC1[SiH2]CS[CH-]N1[NH3+] | 278
CC(C=O)(CO)C(O)=S | CC(C=O)(CO)C(=O)S | 122
O=C1C=C(Cl)OCC1 | OC1=C=C(Cl)OCC1 | 292
C/C(=C\N)[C@@H](S)[C@H](C)O | C[C@H](O)[C@H]([S-])[C@@H](C)C=[NH2+] | 189
C/C(=C\N)[C@@H](S)[C@H](C)O | C[C@H](O)[C@H](S)[C@@H](C)C=N | 299
CC(N)=C=CNO | C/C(N)=C/C=N/O | 184